Calculated reactions, lowest barriers found (gas phase, electronic energies; relative to separate molecules; closed-shell steps only; from a machine-learned potential, ±4 kJ/mol)

CC(=O)C(C)=S.F[C@H]1C[C@@]12CO2

| product | barrier (kJ/mol) | reaction energy (kJ/mol) | kind |
|---|---|---|---|
| C/C(O)=C(/C)S[C@@H]1[C@H](F)[C@]12CO2 | 267 | -42 | addition |
| C/C(O)=C(/C)S[C@]1(F)C[C@@]12CO2 | 270 | -57 | addition |
| C/C(O)=C(/C)S[C@H]1O[C@]12C[C@@H]2F | 291 | -54 | addition |